Lowest calculated barriers found (electronic energies, gas phase; products apart; closed-shell steps only; from a machine-learned potential)

Reactions of O[SiH2]N(F)C1=CP1
* N#CC=P.O[SiH2]F, barrier 9.3 ± 0.5 kcal/mol; reaction energy -90.0 ± 0.5 kcal/mol
Reactions of c1csc(-c2cc(C3CO3)[nH]n2)c1
* O=CCc1cc(-c2cccs2)n[nH]1, barrier 66.3 ± 2.2 kcal/mol; reaction energy -22.6 ± 0.9 kcal/mol
Reactions of C[C@@H](Cl)[C@](C)(C#CO)C=S
* C[C@@H](Cl)[C@@](C)(C=S)C=C=O, barrier 36.6 ± 0.7 kcal/mol; reaction energy -30.6 ± 0.7 kcal/mol
* C[C@@H]1SC(O)=C=C1[C@@H](C)Cl, barrier 41.0 ± 0.7 kcal/mol; reaction energy -10.0 ± 0.7 kcal/mol
* C=CCl.CC(=C=CO)C=S, barrier 59.0 ± 0.7 kcal/mol; reaction energy 12.8 ± 0.7 kcal/mol